Isomers, calculated energies in kcal/mol (gas phase, no zero-point energy; best shapes found; ±0.6 kcal/mol)

CC1=C(S)CC/C1=C/O  0
CC1C(=S)CC/C1=C\O  2
CC1C(=S)CC/C1=C/O  2
CC1C(S)=CC/C1=C\O  4
CCC1(C=O)CCC1=S  13
C[C@@H]1[C@]2(C=O)CC[C@]12S  21
C=CC1(S)CC/C1=C\O  30

C=C1CCC(C)=CN1  0
C=C1CCC(C)=NC1  1
C=C1CCC(=C)C1N  11
C=C1CC[C@@]2(C)N[C@@H]12  14
C[C@]12CC[C@]3(C)[C@H]1N23  22
C=C1[CH-][NH+]=C(C)CC1  28
C=C(CC)C1N=C1C  35

CC1=NCC(C)=C1F  0
C=NC(C)(F)C#CC  38
CC1(F)C#CCCN1  57
C=C=C1N(C)C1(C)F  64

C=N[C@@]1(F)O[C@@H](C)B(C)[C@@H]1O  0
C=CB(C)[C@H](O)[C@@](O)(F)N=C  5
C/N=C(\F)OC(C)B(C)C=O  13
C=N[C@](F)(C=O)O[C@@H](C)BC  23

CC1=CNCN1C=O  0
CC1=NCNC1C=O  5
CC1=NCN/C1=C/O  10
C=C1NCNC1C=O  13
C[C@@]12N=CN[C@@H]1[C@@H]2O  17
C=NC(C=O)C(C)=N  20
C=C=NCN/C=C/O  44

C=NCC/N=C(\C)SC  0
C=NCC/N=C(/C)SC  2
C=C(SC)N1CCN1C  36

N=CC(C#C[SiH3])CO  0
OCC1(C#C[SiH3])CN1  14
[SiH3]/C=C1/OCC12CN2  16
NCC(=C=C=[SiH2])CO  29
OCC12CN1/C2=C/[SiH3]  30

CC1SCC(=O)C1=O  0
O=C1[C@@H]2C[C@@]1(O)CS2  17
CSC1CC(=O)C1=O  19
O[C@]12CS[C][C@@]1(O)C2  67

C/C(=N\O)C(C)C(=O)NN  0
C/C(NO)=C(\C)C(=O)NN  10
CC(=C(/O)NN)/C(C)=N/O  16
C/C(NO)=C(C)/C(O)=N\N  23

CC(C)P=O  0
CC1CP1O  4
C=CCPO  7